Calculated relative energies of isomers, kcal/mol (gas phase, electronic energies; best shapes found)

CB[C@@H]1C=C(C)S[C@H]1C  0.0
CB/C(=C/C)CC(C)=S  14.3 ± 0.6
CB1[C@@H]2[C@H]1[C@@H](C)S[C@H]2C  17.5 ± 0.6
C/[BH-]=C1\C=C(C)[SH+]C1C  41.3 ± 0.6

---

O=C(O)CCCCCl  0.0
OC1(O)CCCC1Cl  9.9 ± 0.6
OC(O)=CCCCCl  26.7 ± 0.6

---

C=C1OC=C(C)P1N  0.0
C=CO/C=C(/C)P=N  26.4 ± 0.6
C=C(O/C=C\C)P=N  31.6 ± 0.6

---

NC(=O)CC(CCl)CC(=O)O  0.0
NC(=O)CCC(Cl)CC(=O)O  0.3 ± 0.8
N=C(O)CCC(Cl)CC(=O)O  12.2 ± 0.8
N/C(O)=C/CC(Cl)CC(=O)O  23.2 ± 0.8
NC(=O)CCC(Cl)C=C(O)O  25.2 ± 0.8
N[C@@]1(O)CC[C@@H](Cl)C=C(O)O1  35.8 ± 0.8

---

C/N=C(F)/C=C(/C)C(P)Br  0.0
C=N[C@@H](F)[C@H]1P[C@H](Br)[C@@H]1C  1.4 ± 0.7
C=N/C(F)=C/[C@@H](C)[C@H](P)Br  6.9 ± 0.7
C[C@@H]([C@H](P)Br)[C@@H]1CN=C1F  8.3 ± 0.7

---

CC(F)CCl  0.0
CC(Cl)CF  1.2 ± 0.3
FCCCCl  2.6 ± 0.3